Computed reactions, easiest found (electronic energies, gas phase; reactants and products apart; closed-shell steps only)

CC(C)(C)C(N)(O)CN
  CC(C)(C)C(=O)CN.N   activation energy 155 ± 3 kJ/mol, ΔE = +35 ± 3 kJ/mol
  CC(C)(C)C(N)=O.[CH2-][NH3+]   activation energy 216 ± 3 kJ/mol, ΔE = +273 ± 3 kJ/mol
  CC(C)(C)C(=N)CN.O   activation energy 228 ± 3 kJ/mol, ΔE = +54 ± 3 kJ/mol
  CC(C)C.NCC(N)=O   activation energy 334 ± 3 kJ/mol, ΔE = -9 ± 3 kJ/mol
  CC(C)C.N=C(O)CN   activation energy 400 ± 3 kJ/mol, ΔE = +42 ± 3 kJ/mol


CB1CC(C)O1.N/C(F)=C\N=O
  CB1O[C@H](C)[C@@H]1[C@@](N)(F)/C=N\O   activation energy 173 ± 4 kJ/mol, ΔE = -110 ± 4 kJ/mol
  CB1O[C@H](C)[C@H]1[C@](N)(F)/C=N\O   activation energy 178 ± 4 kJ/mol, ΔE = -112 ± 4 kJ/mol


N#CCCC(N)O
  N.N#CCCC=O   activation energy 164 ± 2 kJ/mol, ΔE = +48 ± 2 kJ/mol
  N#CCCC=N.O   activation energy 236 ± 2 kJ/mol, ΔE = +55 ± 2 kJ/mol
  N#CC/C=C/N.O   activation energy 250 ± 2 kJ/mol, ΔE = +65 ± 2 kJ/mol
  N=C1CCC(N)O1   activation energy 275 ± 2 kJ/mol, ΔE = -10 ± 2 kJ/mol
  N=C1CCC(O)N1   activation energy 291 ± 2 kJ/mol, ΔE = -20 ± 2 kJ/mol
  CCC#N.NC=O   activation energy 314 ± 2 kJ/mol, ΔE = +1 ± 2 kJ/mol
  CCC#N.N=CO   activation energy 416 ± 2 kJ/mol, ΔE = +46 ± 2 kJ/mol


C=C=C1OC/C(=C/F)CC1=C
  C=C1CC(=C)C(F)C(=C)C1=O   activation energy 162 ± 3 kJ/mol, ΔE = -165 ± 3 kJ/mol


CC(=O)C(N)(O)CC(F)(F)F
  CC(=O)C(=O)CC(F)(F)F.N   activation energy 178 ± 3 kJ/mol, ΔE = +54 ± 3 kJ/mol
  C[C@]1(O)O[C@@]1(N)CC(F)(F)F   activation energy 210 ± 3 kJ/mol, ΔE = +73 ± 3 kJ/mol
  CC(=O)/C(N)=C/C(F)(F)F.O   activation energy 241 ± 3 kJ/mol, ΔE = +49 ± 3 kJ/mol
  CC(=O)C(=N)CC(F)(F)F.O   activation energy 247 ± 3 kJ/mol, ΔE = +55 ± 3 kJ/mol
  C=C(O)C(N)(O)CC(F)(F)F   activation energy 309 ± 3 kJ/mol, ΔE = +56 ± 3 kJ/mol


C=C(N)/C(N)=N\C(C)CC
  C=C(N)C(=N)NC(C)CC   activation energy 196 ± 3 kJ/mol, ΔE = -14 ± 3 kJ/mol
  CCC(C)/N=C(/N)C(C)=N   activation energy 277 ± 3 kJ/mol, ΔE = -11 ± 3 kJ/mol
  C=CN.CCC(C)N=C=N   activation energy 376 ± 3 kJ/mol, ΔE = +100 ± 3 kJ/mol


CC/C(C#COC)=N/C
  C=NC(=C=COC)CC   activation energy 162 ± 3 kJ/mol, ΔE = -16 ± 3 kJ/mol
  CC/C(=N/C)C(C)=C=O   activation energy 228 ± 9 kJ/mol, ΔE = -164 ± 3 kJ/mol
  CCC(=C=C1CO1)NC   activation energy 351 ± 3 kJ/mol, ΔE = +37 ± 3 kJ/mol
  CCC1=C=C(OC)CN1   activation energy 373 ± 3 kJ/mol, ΔE = -14 ± 3 kJ/mol


O[C@H]1[SiH2]CC[C@@H]2C[C@@]21Cl
  O[Si@H]1CC[C@@H]2C[C@]2(Cl)C1   activation energy 235 ± 3 kJ/mol, ΔE = -186 ± 3 kJ/mol
  CC1=C(Cl)C(O)[SiH2]CC1   activation energy 276 ± 9 kJ/mol, ΔE = -40 ± 3 kJ/mol
  Cl[C@@]12C=[SiH]CC[C@@H]1C2.O   activation energy 277 ± 3 kJ/mol, ΔE = +121 ± 3 kJ/mol
  Cl.O[C@H]1[SiH2]CC[C@@H]2C=C21   activation energy 291 ± 3 kJ/mol, ΔE = +189 ± 3 kJ/mol
  Cl[C@@]12CCCC[SiH2][C@@H]1O2   activation energy 319 ± 3 kJ/mol, ΔE = +9 ± 3 kJ/mol
  O=C[C@@]1(Cl)C[C@H]1CC[SiH3]   activation energy 361 ± 3 kJ/mol, ΔE = +50 ± 3 kJ/mol
  O=C[SiH2]CC[C@@H]1C[C@H]1Cl   activation energy 401 ± 3 kJ/mol, ΔE = +68 ± 3 kJ/mol


NC(O)(CO)CF
  N.O=C(CO)CF   activation energy 157 ± 2 kJ/mol, ΔE = +52 ± 2 kJ/mol
  N/C(=C\O)CF.O   activation energy 251 ± 2 kJ/mol, ΔE = +61 ± 2 kJ/mol
  N=C(CO)CF.O   activation energy 256 ± 2 kJ/mol, ΔE = +61 ± 2 kJ/mol
  F.NC(=O)CCO   activation energy 289 ± 2 kJ/mol, ΔE = -56 ± 2 kJ/mol
  F.NC1(CO)CO1   activation energy 299 ± 2 kJ/mol, ΔE = +108 ± 2 kJ/mol
  CF.N=C(O)CO   activation energy 379 ± 2 kJ/mol, ΔE = +63 ± 2 kJ/mol
  CO.N=C(O)CF   activation energy 434 ± 2 kJ/mol, ΔE = +69 ± 2 kJ/mol


CC(N)(O)C(=O)O
  CC(=O)C(=O)O.N   activation energy 167 ± 2 kJ/mol, ΔE = +43 ± 2 kJ/mol
  CC(N)=O.O[C]O   activation energy 196 ± 2 kJ/mol, ΔE = +184 ± 2 kJ/mol
  CC1(N)OC1(O)O   activation energy 219 ± 2 kJ/mol, ΔE = +119 ± 2 kJ/mol
  CC(N)=O.O.[C-]#[O+]   activation energy 221 ± 2 kJ/mol, ΔE = +44 ± 2 kJ/mol
  CC(=N)C(=O)O.O   activation energy 244 ± 2 kJ/mol, ΔE = +52 ± 2 kJ/mol
  C=C(N)C(=O)O.O   activation energy 252 ± 2 kJ/mol, ΔE = +55 ± 2 kJ/mol
  CC1(O)NC1(O)O   activation energy 297 ± 2 kJ/mol, ΔE = +149 ± 2 kJ/mol


CC1C[Si]1(C)C
  C=C(C)[SiH](C)C   activation energy 252 ± 2 kJ/mol, ΔE = -43 ± 2 kJ/mol
  C=C[Si](C)(C)C   activation energy 255 ± 9 kJ/mol, ΔE = -80 ± 2 kJ/mol
  C/C=C\[SiH](C)C   activation energy 259 ± 2 kJ/mol, ΔE = -42 ± 2 kJ/mol
  C=[Si](C)CCC   activation energy 308 ± 2 kJ/mol, ΔE = +48 ± 2 kJ/mol


C=CC(C)(N)OC(N)=O
  C=CC(C)=N.NC(=O)O   activation energy 73 ± 3 kJ/mol, ΔE = +45 ± 3 kJ/mol
  C=CC(C)(N)O.N=C=O   activation energy 241 ± 3 kJ/mol, ΔE = +97 ± 3 kJ/mol
  C=C[C@]1(C)N[C@@](N)(O)O1   activation energy 270 ± 3 kJ/mol, ΔE = +119 ± 3 kJ/mol
  C[C@H]1OC(=N)O[C@]1(C)N   activation energy 271 ± 3 kJ/mol, ΔE = +18 ± 3 kJ/mol
  C[C@H]1NC(=O)O[C@]1(C)N   activation energy 304 ± 3 kJ/mol, ΔE = -64 ± 3 kJ/mol